Calculated relative energies of isomers, eV (electronic energies, gas phase; best shapes found; machine-learned potential)

isomer,energy
Nc1nc(=O)[nH]cc1CCO,0.00
Nc1[nH]c(=O)ncc1CCO,0.43 ± 0.03
NC1=C2CCOC2NC(=O)N1,0.45 ± 0.03
N=C1N=C([O-])[NH+]=CC1CCO,1.72 ± 0.03

isomer,energy
CC1=NCCC(C)N1C,0.00
CC1=NCCCCN1C,0.38 ± 0.03
C=CCCN/C(C)=N/C,0.73 ± 0.03

isomer,energy
C=C(F)/C(=C/N)OC,0.00
C=C(F)/C(=C\N)OC,0.17 ± 0.02
COC1=C(F)CC1N,0.54 ± 0.02
CO[C@]12N[C@H]1C[C@@H]2F,1.07 ± 0.02
C=[O+][C-]1[C@@H](F)C[C@H]1N,2.50 ± 0.03
COC1=C(F)[CH-]C1[NH3+],3.23 ± 0.02

isomer,energy
C/N=C1\C(=O)CC1(C)C,0.00
C=NC(=C=O)C(C)(C)C,0.31 ± 0.03
C=NC1(C=O)CC1(C)C,0.48 ± 0.03
CC(C)(C)C12CN1C2=O,0.85 ± 0.03

isomer,energy
CN1C[SiH2]P(C)C1,0.00
C=P[SiH2]CN(C)C,1.07 ± 0.02
C[NH+]1C[SiH-]P(C)C1,1.44 ± 0.02

isomer,energy
NB/C(N)=C\S,0.00
N=C(BN)CS,0.05 ± 0.02
NBC(N)C=S,0.14 ± 0.02
N=[BH-]C(=[NH2+])CS,1.39 ± 0.02

isomer,energy
C[C@H]1CC[C@](C)(Cl)[C@@H]1C,0.00
C=C[C@](C)(Cl)[C@H](C)CC,0.92 ± 0.03
CCC(C)/C(C)=C\CCl,0.93 ± 0.03
CC[C@@H](C)[C@]1(Cl)C[C@@H]1C,1.15 ± 0.03

isomer,energy
C=C(C)C(C)(S)CC(=O)O,0.00
C[C@]1(S)C[C@@H]2OC[C@@]1(C)O2,0.49 ± 0.03
C=C(COC=O)C(C)(C)S,0.60 ± 0.03
C=C1CO[C@H](O)C[C@]1(C)S,0.72 ± 0.03
C=C(CO)C(C)(S)CC=O,1.27 ± 0.03
C=C(COC(C)O)C(C)=S,1.34 ± 0.03
C=C(CO)C(C)(S)/C=C/O,1.58 ± 0.03

isomer,energy
CC[C@H](C=O)[C@@H](C)O,0.00
CC/C(CO)=C(/C)O,0.32 ± 0.01
CC[C@]1([C@@H](C)O)CO1,0.80 ± 0.01

isomer,energy
CC(=O)NN=C=N,0.00
Cc1nc(=N)[nH]o1,0.19 ± 0.02
CC(=N)ONC#N,1.06 ± 0.02
CC(=[NH2+])ON=C=[N-],1.51 ± 0.02